Isomers, calculated energies in kcal/mol (gas phase, electronic energies; best shapes found; machine-learned potential)

| isomer | energy |
|---|---|
| CC1CCC(=O)N1 | 0 |
| O=C1CCCCN1 | 2 ± 1 |
| OC1=NCCCC1 | 11 ± 1 |
| CCCCN=C=O | 14 ± 1 |
| C=CCCC(N)=O | 16 ± 1 |
| OC1=CCCCN1 | 24 ± 1 |
| C=CCCC(=N)O | 27 ± 1 |
| C=NC(=O)CCC | 29 ± 1 |
| N=CCCCC=O | 32 ± 1 |

---

| isomer | energy |
|---|---|
| NN1C2=NC=C[C@]2(Cl)[C@H]1Cl | 0 |
| NN1[C@H](Cl)C2=CC=N[C@]21Cl | 5 ± 1 |
| [NH2+]=NC1(Cl)[N-]C=C/C1=C/Cl | 7 ± 2 |